Calculated relative energies of isomers, kcal/mol (gas phase, electronic energies; best shapes found)

isomer,energy
C/C=C(/O)C(=O)O,0
C=CC(O)=C(O)O,25 ± 1
OC1=CCC1(O)O,34 ± 1

isomer,energy
O=C(S)/C=C\[SiH2]CS,0
OC(=S)/C=C/[SiH2]CS,2 ± 1
OC1(S)C=C[SiH2]CS1,3 ± 1
OC(S)=C=C[SiH2]CS,31 ± 1

isomer,energy
CC(/C=C(\C)N)=N/C=O,0
CC(N)=C=C(C)/N=C\O,22 ± 1
CC1=C=C(C)[NH2+]C(O)[N-]1,56 ± 1

isomer,energy
C=C1C(=O)COCN1C,0
C=CC(=O)COCN=C,16 ± 1
C=C=C1COCN(C)O1,64 ± 1

isomer,energy
CCC(=N)C(O)(CC)CC,0
CCO/C(CC)=C(\N)CC,15 ± 1
C[CH-]/C([NH3+])=C(\CC)OCC,79 ± 1

isomer,energy
CSCC(C)(C)C(=O)C=O,0
C=[S+]CC(C)(C)/C(O)=C/[O-],43 ± 1
C/[S+]=C/C(C)(C)/C([O-])=C\O,52 ± 2

isomer,energy
C=C=N/C=C(/C)CC=C,0
C=C/C=C(/C)C1N=C1C,3 ± 1
C=C/C=C(\C)C1N=C1C,4 ± 1
C=CCC(=C)C1NC1=C,19 ± 1
C=CC[C@]1(C)[C@@H]2C(=C)N21,28 ± 1

isomer,energy
NC1C(=S)CCN1S,0
N=CC(=S)CCNS,10 ± 1
SN1CC[C@]2(S)N[C@H]12,21 ± 1

isomer,energy
O=NC1=CC(=C=S)C1,0
C=C1C(=S)C1=C=NO,21 ± 2
O/N=C1/CC2=C1C2=S,48 ± 2

isomer,energy
CC(C)(O)C[SiH2]O,0
CC(C)(O)CO[SiH3],20 ± 1
CC(O)(CO)C[SiH3],44 ± 1